Easiest reactions found, calculated (electronic energies, gas phase; relative to separate molecules; ±0.03 eV)

reaction, barrier, reaction energy (eV)
CSC#N.c1c[nH]cn1 -> CSC1=N[C@H]2C=N[C@@H]1N2 | 1.43 | +0.70
CSC#N.c1c[nH]cn1 -> CSC(=N)C1C=NC=N1 | 1.89 | +0.13
CSC#N.c1c[nH]cn1 -> CSC(=N)C1N=CC=N1 | 2.49 | +0.17
N#CC(=O)O.c1c[nH]cn1 -> N#CC(=O)OC1CN=CN1 | 1.17 | +0.02
N#CC(=O)O.c1c[nH]cn1 -> OC(O)=C=Nc1c[nH]cn1 | 3.56 | +1.40
N#CCN.c1c[nH]cn1 -> N=C(CN)C1C=NC=N1 | 1.88 | +0.35
N#CCN.c1c[nH]cn1 -> N=C(CN)C1N=CC=N1 | 2.28 | +0.37
N#CCN.c1c[nH]cn1 -> N#C[C@H](N)[C@@H]1N=CCN1 | 2.67 | +0.16
N#CS.c1c[nH]cn1 -> S=C=NC1CN=CN1 | 0.71 | -0.38
N#CS.c1c[nH]cn1 -> SC1=N[C@H]2N=C[C@@H]1N2 | 1.46 | +0.75
N#CS.c1c[nH]cn1 -> N=C(S)C1C=NC=N1 | 1.95 | +0.11